Calculated reaction path (gas phase, electronic energies; ±3 kJ/mol)

CP(C)c1cc(=O)cco1 → CP(C)C1=CC(O)=C=CO1 ([1,3] hydrogen shift)

Reactant (Å):
O 0.7 -2.6 -2.9
C 0.7 -2.0 -1.8
C -0.2 -0.8 -1.6
C -0.1 -0.1 -0.5
O 0.7 -0.5 0.6
C 1.5 -1.5 0.4
C 1.6 -2.3 -0.7
P -1.2 1.3 -0.2
C 0.1 2.5 0.5
C -1.9 0.8 1.5
H -0.8 -0.5 -2.4
H 2.1 -1.7 1.3
H 2.2 -3.1 -0.8
H 0.7 2.8 -0.4
H -0.4 3.4 0.8
H 0.7 2.1 1.3
H -2.6 -0.0 1.3
H -1.1 0.5 2.2
H -2.5 1.7 1.9

Transition state (Å), 269 kJ/mol above it:
O 0.9 -2.8 -2.6
C 0.8 -1.9 -1.7
C -0.1 -0.8 -1.6
C -0.1 -0.1 -0.4
O 0.7 -0.5 0.6
C 1.6 -1.5 0.5
C 1.6 -2.3 -0.6
P -1.2 1.3 -0.1
C 0.1 2.5 0.5
C -1.9 0.8 1.5
H -0.8 -0.5 -2.4
H 2.1 -1.6 1.4
H 1.8 -3.2 -1.8
H 0.7 2.8 -0.3
H -0.4 3.4 0.8
H 0.7 2.1 1.3
H -2.6 -0.0 1.3
H -1.1 0.5 2.2
H -2.5 1.7 1.9

Product (Å), at +189 kJ/mol:
O 0.9 -2.7 -2.7
C 0.9 -2.0 -1.5
C -0.0 -0.9 -1.5
C -0.1 -0.1 -0.3
O 0.7 -0.4 0.7
C 1.6 -1.5 0.6
C 1.7 -2.3 -0.5
P -1.2 1.3 -0.1
C 0.1 2.5 0.5
C -1.9 0.8 1.5
H -0.7 -0.6 -2.3
H 2.1 -1.6 1.5
H 1.5 -3.4 -2.5
H 0.7 2.8 -0.4
H -0.5 3.4 0.8
H 0.7 2.1 1.3
H -2.6 0.0 1.3
H -1.2 0.6 2.2
H -2.5 1.7 1.8

Changing bonds at start, saddle and product (Å; atoms numbered as listed): C7-H13 1.08, 1.49, 2.27; O1-H13 2.67, 1.26, 0.97


C[C@@H](F)[C@@H]1CCC1=C=O → C=CC1CCC1=C=O.F (loss of hydrogen fluoride)

Reactant (Å):
C -0.6 -0.0 1.8
C -1.4 0.2 0.5
F -1.9 1.5 0.6
C -0.6 0.1 -0.7
C 0.2 -1.3 -0.9
C 1.5 -0.6 -0.7
C 0.8 0.8 -0.7
C 1.2 2.0 -0.7
O 1.5 3.1 -0.8
H 0.2 0.7 1.9
H -1.3 0.2 2.7
H -0.3 -1.0 1.9
H -2.2 -0.4 0.5
H -1.2 0.4 -1.6
H -0.1 -2.0 -0.2
H 0.0 -1.7 -1.9
H 2.3 -0.7 -1.5
H 2.0 -0.8 0.2

Transition state (Å), 252 kJ/mol above it:
C -0.6 0.2 1.9
C -1.3 0.1 0.6
F -1.5 2.1 0.6
C -0.5 0.0 -0.7
C 0.0 -1.4 -0.9
C 1.5 -0.9 -0.9
C 0.9 0.5 -0.7
C 1.4 1.7 -0.6
O 1.9 2.8 -0.5
H -0.9 1.4 1.6
H -1.2 -0.1 2.7
H 0.5 0.1 1.9
H -2.3 -0.1 0.6
H -1.2 0.4 -1.5
H -0.2 -2.2 -0.2
H -0.3 -1.8 -1.9
H 2.1 -1.0 -1.8
H 2.0 -1.3 -0.0

Product (Å), at +50 kJ/mol:
C -0.7 0.2 2.0
C -1.2 -0.2 0.8
F -1.2 2.9 0.4
C -0.5 -0.1 -0.5
C -0.0 -1.5 -1.0
C 1.5 -1.1 -0.9
C 0.9 0.3 -0.6
C 1.5 1.5 -0.5
O 2.1 2.5 -0.4
H -1.3 2.1 0.9
H -1.2 0.2 2.9
H 0.3 0.7 2.0
H -2.2 -0.6 0.8
H -1.2 0.4 -1.3
H -0.3 -2.4 -0.4
H -0.3 -1.7 -2.1
H 2.1 -1.1 -1.8
H 2.0 -1.5 -0.1

Bond lengths, start to saddle to product (Å; atoms in order): C1-H10 1.09, 1.28, 2.21; C2-F3 1.40, 1.98, 3.06; F3-H10 2.62, 1.34, 0.93


C[C@H](O)[C@@]1(Cl)ON1C → CC=O.CN=C=O.Cl

Reactant (Å):
C -0.0 -1.7 -1.1
C -0.0 -1.3 0.4
O -1.4 -1.5 0.8
C 0.4 0.2 0.5
Cl 0.3 0.6 2.3
O 1.5 0.6 -0.1
N 0.1 1.1 -0.5
C -0.1 2.5 -0.1
H -0.2 -2.8 -1.1
H 1.0 -1.5 -1.5
H -0.7 -1.1 -1.7
H 0.7 -1.9 1.0
H -1.4 -1.2 1.8
H 0.5 2.8 0.8
H 0.2 3.1 -0.9
H -1.1 2.7 0.1

Transition state (Å), 139 kJ/mol above it:
C 0.2 -1.6 -1.1
C 0.0 -1.3 0.3
O -1.3 -1.5 0.7
C 0.4 0.3 0.6
Cl 0.1 0.5 2.5
O 1.6 0.5 0.2
N -0.6 1.1 0.0
C -0.2 2.5 -0.1
H -0.1 -2.7 -1.2
H 1.2 -1.4 -1.5
H -0.5 -1.1 -1.7
H 0.7 -1.8 1.0
H -1.4 -1.3 1.7
H 0.6 2.8 0.6
H 0.1 2.7 -1.1
H -1.1 3.1 0.1

Product (Å), at -213 kJ/mol:
C 1.1 -1.8 -1.6
C 0.3 -1.6 -0.3
O -0.8 -1.0 -0.3
C 1.0 1.5 0.4
Cl -1.3 -0.7 2.7
O 1.9 0.8 0.3
N 0.2 2.3 0.5
C -1.3 2.4 0.7
H 1.3 -2.9 -1.7
H 2.0 -1.4 -1.5
H 0.5 -1.5 -2.5
H 0.8 -1.9 0.6
H -1.2 -0.8 1.4
H -1.6 3.3 0.3
H -1.8 1.6 0.1
H -1.5 2.3 1.7

Changing bonds at start, saddle and product (Å; atoms numbered as listed): C2-C4 1.52, 1.60, 3.18; O3-H13 0.96, 0.96, 1.77; C4-Cl5 1.78, 1.92, 3.90; O6-N7 1.54, 2.25, 2.37; Cl5-H13 2.57, 2.44, 1.30